Calculated reactions (electronic energies, gas phase; closed-shell steps only; machine-learned potential, ±2 kcal/mol)

Clc1ccc(-c2cc[c:2](C[C:3]#[CH:4])[nH:1]2)cc1>>Clc1ccc(C2=[N:1][C:2]3(C=C2)C[C:3]3=[CH2:4])cc1
broken N1-H5; formed C2-C3, C4-H5
Ea = 62.4 kcal/mol